Calculated relative energies of isomers, kJ/mol (electronic energies, gas phase; best shapes found; ±3 kJ/mol)

isomer,energy
COC1=CCCN1C,0
C/N=C(\OC)C1CC1,48
COC1=C[CH-]C[NH+]1C,220

isomer,energy
C=C1NCC(=S)C1(O)P,0
C=C(P)C(=O)C(=S)CN,30
C=C(O)C(=P)C(=S)CN,42
NCC(=S)C1(P)CC1=O,99
C=C1OC1(P)/C(S)=C\N,129
C=C1OC1(P)C(=S)CN,148

isomer,energy
N#CC1=NCC(=O)C1,0
N#CC1=NCC(O)=C1,16
N#CC1=NC=C(O)C1,29
N#CC1=[NH+]C=C([O-])C1,66
C=N/C(C#N)=C\C=O,87
N=C=C1CC(=O)C=N1,90

isomer,energy
CPC1CO[Si](C)(C)C1,0
CP[C@H]1C[C@H]1O[SiH](C)C,128
CC(C=O)PC[SiH](C)C,145
CPC(C=O)C[SiH](C)C,154

isomer,energy
NCC/C([O-])=C/C(=O)CO,0
NC/C=C(\[O-])CC(=O)CO,51
NCCC(=O)C/C([O-])=C/O,76
NCCC1([O-])CC(=O)CO1,85

isomer,energy
NNC(=O)CO,0
N/N=C(\O)CO,33
CO/C(O)=N/N,41
N/N=C(/O)CO,53
OCC1(O)NN1,111
NNC1(O)CO1,138